Calculated barriers (gas phase, electronic energies; relative to separate molecules; closed-shell steps only; from a machine-learned potential)

Reactant: CNC(=C=O)C(F)=S
Product: CNC1=C(F)SC1=O
Barrier: 0.29 ± 0.02 eV

Reactant: CNC(=C=O)C(F)=S
Product: CNC(=C=S)C(=O)F
Barrier: 0.99 ± 0.02 eV

Reactant: CNC(=C=O)C(F)=S
Product: CN1C(=O)/C1=C(\F)S
Barrier: 2.16 ± 0.02 eV

Reactant: CNC(=C=O)C(F)=S
Product: C=N.O=C=C=C(F)S
Barrier: 2.89 ± 0.02 eV

Reactant: CNC(=C=O)C(F)=S
Product: CN1SC(F)=C1C=O
Barrier: 3.51 ± 0.03 eV

Reactant: CC(F)P(N)C(C)(C)Br
Product: Br.C=C(C)P(N)C(C)F
Barrier: 2.10 ± 0.03 eV

Reactant: CC(F)P(N)C(C)(C)Br
Product: C=CP(N)C(C)(C)Br.F
Barrier: 2.38 ± 0.03 eV

Reactant: CC(F)P(N)C(C)(C)Br
Product: CC(C)Br.CC(F)P=N
Barrier: 4.03 ± 0.03 eV

Reactant: CC(F)P(N)C(C)(C)Br
Product: C/C(F)=P/N.CC(C)Br
Barrier: 4.14 ± 0.03 eV

Reactant: CN/N=C(/C)F.OCCN=C=S
Product: C=C(F)N(NC)/C(S)=N\CCO
Barrier: 1.78 ± 0.04 eV

Reactant: CN/N=C(/C)F.OCCN=C=S
Product: CNNC(C)(F)OCCN=C=S
Barrier: 1.84 ± 0.04 eV

Reactant: CN/N=C(/C)F.OCCN=C=S
Product: CN/N=C(/C)OCCN=C=S.F
Barrier: 1.86 ± 0.04 eV

Reactant: Cc1nc[nH]c1C.NSN=S
Product: C=C1N=CNC1(C)SNSN
Barrier: 0.87 ± 0.03 eV

Reactant: CP1OC(=O)S1.N=C(S)/C=C\N
Product: CP1O[C@]2(NC(S)=C[C@H](N)O2)S1
Barrier: 1.23 ± 0.04 eV

Reactant: CP1OC(=O)S1.N=C(S)/C=C\N
Product: CP1O[C@](O)([C@@H](C=N)C(=N)S)S1
Barrier: 1.31 ± 0.04 eV

Reactant: CP1OC(=O)S1.N=C(S)/C=C\N
Product: CP(S)SC(=N)/C=C\N.O=C=O
Barrier: 2.21 ± 0.04 eV

Reactant: COC1(N2C[SiH2]N2)C=N1
Product: COC1=NC[SiH2]NN=C1
Barrier: 1.69 ± 0.09 eV

Reactant: COC1(N2C[SiH2]N2)C=N1
Product: C1=NN[SiH2]1.COC1=NC1
Barrier: 1.96 ± 0.03 eV

Reactant: COC1(N2C[SiH2]N2)C=N1
Product: C1N=C1N1C[SiH2]N1.C=O
Barrier: 2.04 ± 0.03 eV

Reactant: COC1(N2C[SiH2]N2)C=N1
Product: C1=NN[SiH2]1.COC1=CN1
Barrier: 2.75 ± 0.03 eV

Reactant: CC1OCN(C(=N)CN)PO1
Product: C[C@H]1OCN([C@@]2(N)CN2)PO1
Barrier: 2.62 ± 0.04 eV

Reactant: F[C@@]1(S)[C@@H](Cl)CO[C@H]1Cl
Product: F.S=C1[C@@H](Cl)CO[C@H]1Cl
Barrier: 2.12 ± 0.03 eV

Reactant: F[C@@]1(S)[C@@H](Cl)CO[C@H]1Cl
Product: F[C@]1(Cl)[C@@H](Cl)CO[C@@H]1S
Barrier: 2.43 ± 0.03 eV

Reactant: F[C@@]1(S)[C@@H](Cl)CO[C@H]1Cl
Product: Cl.F[C@@]1(S)C=CO[C@H]1Cl
Barrier: 2.86 ± 0.03 eV

Reactant: F[C@@]1(S)[C@@H](Cl)CO[C@H]1Cl
Product: O=C[C@](F)(S)[C@@H](Cl)CCl
Barrier: 3.12 ± 0.03 eV

Reactant: F[C@@]1(S)[C@@H](Cl)CO[C@H]1Cl
Product: FC(=S)C(Cl)COCCl
Barrier: 3.37 ± 0.03 eV

Reactant: F[C@@]1(S)[C@@H](Cl)CO[C@H]1Cl
Product: FC(=S)C(Cl)OCCCl
Barrier: 3.48 ± 0.03 eV

Reactant: F[C@@]1(S)[C@@H](Cl)CO[C@H]1Cl
Product: F[C@]1(Cl)OC[C@H](Cl)[C@@H]1S
Barrier: 3.65 ± 0.03 eV

Reactant: NC1C=N1.S=C1CCNC1
Product: CNCCC(=S)NC1C=N1
Barrier: 2.90 ± 0.03 eV

Reactant: B/C=C/C(C)N
Product: C/C=C\C1[BH2-][NH2+]1
Barrier: 2.71 ± 0.02 eV

Reactant: B/C=C/C(C)N
Product: B/C=C/C=C.N
Barrier: 3.10 ± 0.02 eV

Reactant: B/C=C/C(C)N
Product: BC=C.CC=N
Barrier: 3.16 ± 0.09 eV

Reactant: B/C=C/C(C)N
Product: BC[C@H]1C[C@@H]1N
Barrier: 3.90 ± 0.02 eV

Reactant: C=C1CC(F)=NCC12CC2
Product: C=CC1=C(C)CC(F)=NC1
Barrier: 2.74 ± 0.09 eV

Reactant: C=C1CC(F)=NCC12CC2
Product: C=C1CC(F)=NC=C1CC
Barrier: 2.85 ± 0.09 eV

Reactant: C=C1CC(F)=NCC12CC2
Product: C=NC1(F)CC(=C2CC2)C1
Barrier: 3.65 ± 0.03 eV

Reactant: C=C1CC(F)=NCC12CC2
Product: C=C1C=C=NCC12CC2.F
Barrier: 3.74 ± 0.03 eV

Reactant: C#CC(=O)OC=C=N
Product: [NH+]#CC1C=C=C([O-])O1
Barrier: 1.34 ± 0.02 eV

Reactant: C#CC(=O)OC=C=N
Product: O=C1OC2[C]NC=C12
Barrier: 1.73 ± 0.02 eV

Reactant: C#CC(=O)OC=C=N
Product: C#CC(=O)OC1C=N1
Barrier: 2.75 ± 0.03 eV

Reactant: C#CC(=O)OC=C=N
Product: N=C=C1C=CC(=O)O1
Barrier: 2.91 ± 0.02 eV